Calculated reactions, lowest barriers found (gas phase, no zero-point energy; reactants and products apart; machine-learned potential)

reaction, barrier, reaction energy (kcal/mol)
C/C=C/SP.CO/N=C(\C)F -> C=C(F)N(OC)C(C)CSP | 43.6 ± 0.8 | -5.9 ± 0.8
C/C=C/SP.CO/N=C(\C)F -> C/C=C/SP/C(C)=N/OC.F | 75.2 ± 0.8 | -13.3 ± 0.8
C=C1CCC(Cl)=C=C1C -> C=C1CCC([C]Cl)=C1C | 44.3 ± 0.6 | 13.0 ± 2.1
C=C1CCC(Cl)=C=C1C -> C=C1C=C(Cl)CCC1=C | 48.0 ± 0.6 | -40.2 ± 0.6
C=C1CCC(Cl)=C=C1C -> C=C(Cl)C#CC.C=C=C | 65.5 ± 0.6 | 34.4 ± 0.6
C=C1CCC(Cl)=C=C1C -> CC1=C2CC2=C(Cl)CC1 | 69.2 ± 2.1 | 6.1 ± 0.6
C=C1CCC(Cl)=C=C1C -> C=C1CC=C=C=C1C.Cl | 69.8 ± 0.6 | 41.5 ± 0.6